Isomers by computed energy, kJ/mol (gas phase, electronic energies; best shapes found; machine-learned potential)

CC1(C)COCOC1=O < COC(=O)C(C)(C)C=O < CC(C)(C=O)COC=O
0, 3 ± 2, 14 ± 2

---

CC(=O)C(C=O)/C=C/[Si](C)(C)C < C[Si](C)(C)/C=C/C(=C/O)C1CO1 < C[Si](C)(C)/C=C/[C@H](C=O)[C@H]1CO1 < C[Si](C)(C)/C=C/C(=C\O)C1CO1
0, 105 ± 4, 116 ± 4, 121 ± 4